[1,5] hydrogen shift, calculated (gas phase, no zero-point energy; closed-shell steps only; from a machine-learned potential, ±0.7 kcal/mol)

(barrier, reaction energy; kcal/mol)
C=C(/C=N/C)C(=N)C#CO>>C=C(/C=N/C)C(N)=C=C=O  59.8  -25.3
C=C(C)N(C)/C(=C/N)NC=O>>CC(C)=[N+](C)C(=C/N)/N=C\[O-]  50.3  16.9
CP/C(=N\C#N)C(C)O>>C/P=C(/N=C=N)C(C)O  40.9  9.0
C=C(O)C(CF)=C(O)O>>C/C(O)=C(/CF)C(=O)O  15.3  -21.7